[R]C(C)(O)C#N (loss of water): calculated barriers for 34 substituents R (electronic energies, gas phase; products apart; closed-shell steps only; lowest routes found)

R = isopropenyl: C=C(C)C(C)(O)C#N → C=C(C)C(=C)C#N.O

barrier, reaction energy (kcal/mol)
R = dimethylamino, 54.5 ± 0.6, +11.3 ± 0.6
R = dihydroxyboryl, 66.2 ± 0.6, +5.3 ± 0.6
R = trimethylsilyl, 66.8 ± 0.6, +7.6 ± 0.6
R = silyl, 67.5 ± 0.4, +6.9 ± 0.4
R = dimethylphosphino, 67.7 ± 0.6, +8.8 ± 0.6
R = isopropenyl, 69.4 ± 0.6, +8.0 ± 0.6
R = tert-butyl, 69.7 ± 0.6, +11.0 ± 0.6
R = isopropyl, 70.2 ± 0.6, +11.6 ± 0.6
R = propynyl, 71.4 ± 0.6, +8.4 ± 0.6
R = methyl, 71.8 ± 0.4, +12.2 ± 0.4
R = 2-hydroxyethyl, 72.0 ± 0.6, +12.1 ± 0.6
R = cyclobutyl, 72.2 ± 0.6, +13.2 ± 0.6
R = ethynyl, 72.3 ± 0.5, +8.5 ± 0.5
R = 4-pyridyl, 72.3 ± 0.8, +10.0 ± 0.8
R = H, 72.7 ± 0.3, +11.6 ± 0.3
R = cyclopropyl, 72.8 ± 0.6, +13.5 ± 0.6
R = mercapto, 72.8 ± 0.4, +12.1 ± 0.4
R = 4-cyanophenyl, 72.8 ± 0.9, +9.8 ± 0.9
R = hydroxymethyl, 72.9 ± 0.5, +15.8 ± 0.5
R = acetyl, 73.0 ± 0.6, +12.4 ± 0.6
R = allyl, 73.0 ± 0.6, +14.4 ± 0.6
R = formyl, 73.4 ± 0.5, +11.8 ± 0.5
R = cyano, 74.1 ± 0.5, +8.9 ± 0.5
R = methoxycarbonyl, 74.7 ± 0.6, +11.6 ± 0.6
R = oxiranyl, 74.7 ± 0.6, +13.5 ± 0.6
R = methylthio, 75.6 ± 0.5, +12.7 ± 0.5
R = difluoromethyl, 75.8 ± 0.6, +14.3 ± 0.6
R = aminomethyl, 76.3 ± 0.5, +16.4 ± 0.5
R = methylsulfonyl, 76.4 ± 0.6, +14.2 ± 0.6
R = trifluoromethyl, 76.5 ± 0.6, +13.9 ± 0.6
R = chloro, 78.7 ± 0.4, +15.9 ± 0.4
R = bromo, 78.9 ± 0.4, +15.9 ± 0.4
R = trifluoromethoxy, 80.7 ± 0.7, +19.7 ± 0.7
R = fluoro, 81.0 ± 0.4, +22.1 ± 0.4